Calculated relative energies of isomers, kcal/mol (electronic energies, gas phase; best shapes found; machine-learned potential, ±0.6 kcal/mol)

| isomer | energy |
|---|---|
| C=C/C(C(=O)Br)=C(/C)N | 0 |
| CC(=N)C(=C=O)CCBr | 5 |
| CC(=N)C1(C(=O)Br)CC1 | 7 |
| C=C/C(C(C)=N)=C(\O)Br | 20 |